Calculated start, saddle point and product (gas phase, electronic energies; machine-learned potential, ±3 kJ/mol)

CC1=C(N(C)C=C=N)[SiH2]OC1 → C=C1CO[SiH2][C@@]12[C@@H](C=N)N2C

23
reactant, positions in Å
C -1.11 0.63 -1.69
C -0.86 0.96 -0.25
C 0.10 0.43 0.54
N 0.99 -0.60 0.13
C 2.04 -0.88 1.10
C 0.35 -1.79 -0.32
C 0.62 -2.29 -1.51
N 0.96 -2.82 -2.56
Si -0.01 1.32 2.17
O -1.28 2.27 1.72
C -1.70 2.03 0.39
H -0.18 0.35 -2.18
H -1.52 1.50 -2.21
H -1.81 -0.19 -1.80
H 2.76 -1.56 0.66
H 2.56 0.05 1.35
H 1.65 -1.33 2.02
H -0.36 -2.30 0.32
H 0.40 -2.56 -3.37
H 1.18 2.11 2.53
H -0.35 0.47 3.33
H -1.63 2.96 -0.18
H -2.76 1.73 0.40

23
transition state, 191 kJ/mol above the reactant
C -0.55 0.82 -1.82
C -0.54 1.12 -0.45
C 0.33 0.49 0.43
N 1.31 -0.42 -0.08
C 2.44 -0.63 0.81
C 0.38 -1.51 -0.07
C -0.36 -1.78 -1.21
N -0.66 -2.80 -1.90
Si -0.21 0.94 2.15
O -1.49 1.84 1.64
C -1.67 1.86 0.23
H 0.41 0.65 -2.30
H -1.33 1.23 -2.45
H -0.76 -0.62 -1.64
H 3.06 -1.43 0.42
H 3.02 0.29 0.86
H 2.13 -0.90 1.83
H 0.11 -1.95 0.89
H -1.39 -2.58 -2.58
H 0.75 1.75 2.92
H -0.63 -0.20 3.00
H -1.69 2.91 -0.09
H -2.63 1.41 -0.02

23
product, -3 kJ/mol relative to the reactant
C -0.26 1.62 -1.72
C -0.63 1.18 -0.52
C 0.14 0.19 0.31
N 1.33 -0.42 -0.25
C 2.43 -0.61 0.69
C 0.19 -1.29 -0.04
C -0.48 -1.81 -1.25
N -1.06 -2.95 -1.21
Si -0.19 0.79 2.05
O -1.48 1.73 1.65
C -1.82 1.69 0.26
H 0.62 1.22 -2.20
H -0.82 2.39 -2.23
H -0.43 -1.18 -2.13
H 3.08 -1.40 0.32
H 3.00 0.31 0.77
H 2.08 -0.89 1.69
H 0.22 -1.98 0.79
H -1.47 -3.16 -2.11
H 0.91 1.59 2.62
H -0.56 -0.27 3.01
H -2.10 2.69 -0.06
H -2.68 1.03 0.13

Changing bonds at start, saddle and product (Å; atoms numbered as listed): C1-H14 1.09, 1.46, 2.83; C3-C6 2.39, 2.06, 1.52; C7-H14 3.22, 1.30, 1.09